Easiest computed reactions found for CN=[N+]=[N-], by partner (gas phase, electronic energies; relative to the pair in contact; products in contact; from a machine-learned potential, ±1.8 kJ/mol)

hydroxide: C=NN=[N-].O, barrier 19 kJ/mol, ΔE +11 kJ/mol
amide ion: C=NN=[N-].N, barrier 19 kJ/mol, ΔE -24 kJ/mol
acetylium: C=C=O.CN[N+]#N, barrier 27 kJ/mol, ΔE +23 kJ/mol
methoxide: C=NN=[N-].CO, barrier 27 kJ/mol, ΔE +25 kJ/mol
hydroperoxide ion: COO.[N-]=[N+]=[N-], barrier 40 kJ/mol, ΔE -165 kJ/mol
borohydride: B.C/N=N/[NH-], barrier 100 kJ/mol, ΔE +72 kJ/mol
chloride: CCl.[N-]=[N+]=[N-], barrier 101 kJ/mol, ΔE +44 kJ/mol
nitronium: C/N=N/N=O.N#[O+], barrier 109 kJ/mol, ΔE +27 kJ/mol
bromide: CBr.[N-]=[N+]=[N-], barrier 112 kJ/mol, ΔE +72 kJ/mol
dihydrogen phosphate: COP(=O)(O)O.[N-]=[N+]=[N-], barrier 135 kJ/mol, ΔE -3 kJ/mol